Computed reactions, easiest found (electronic energies, gas phase; reactants and products apart; closed-shell steps only)

Reactions of CC=C=C(C)N.O/C=C\NS

| product | barrier (kcal/mol) | reaction energy (kcal/mol) |
|---|---|---|
| C/C=C\[C@](C)(N)[C@H](C=O)NS | 11.8 ± 0.8 | -38.7 ± 0.8 |
| C/C=C(/[C@H](C)N)[C@H](C=O)NS | 34.2 ± 0.8 | -38.4 ± 0.8 |

Reactions of C[C@H](N)[C@](C)(N)NO

| product | barrier (kcal/mol) | reaction energy (kcal/mol) |
|---|---|---|
| CC(=N)C(C)N.NO | 58.2 ± 0.6 | 19.4 ± 0.6 |

Reactions of C/C(OCN)=C(\C)C(=N)O

| product | barrier (kcal/mol) | reaction energy (kcal/mol) |
|---|---|---|
| C=N.CC(=O)C(C)C(=N)O | 37.9 ± 0.7 | 6.8 ± 0.7 |

Reactions of CBN(CS)C(C)P

| product | barrier (kcal/mol) | reaction energy (kcal/mol) |
|---|---|---|
| C=[N+]([BH-](C)S)C(C)P | 38.2 ± 0.6 | 7.0 ± 0.6 |
| CB[NH+](C[S-])C(C)P | 48.1 ± 0.6 | 43.8 ± 0.6 |
| C=S.CBNC(C)P | 49.1 ± 0.6 | 20.4 ± 0.6 |
| CBNCS.CC=P | 63.7 ± 0.6 | 15.7 ± 0.6 |
| CBN(CS)[PH2]=CC | 79.5 ± 0.6 | 25.9 ± 0.6 |
| C=CP.CBNCS | 91.3 ± 0.6 | 18.4 ± 0.6 |

Reactions of CC1ONCN(S)S1

| product | barrier (kcal/mol) | reaction energy (kcal/mol) |
|---|---|---|
| CC1SN(S)C[NH+]1[O-] | 53.7 ± 2.1 | 17.1 ± 0.6 |
| CC(S)ON/C=N/S | 56.6 ± 2.1 | -2.9 ± 0.6 |
| C=NOC(C)SNS | 64.7 ± 0.6 | 3.3 ± 0.6 |
| CC=O.N/C=[N+](\[S-])S | 71.4 ± 0.6 | -19.1 ± 0.6 |
| CC(O)SN(S)C=N | 72.6 ± 2.1 | -38.0 ± 0.6 |
| CC=O.NC1SN1S | 72.8 ± 0.6 | -7.8 ± 0.6 |

Reactions of C1=C2NC12.CC/N=C\S

| product | barrier (kcal/mol) | reaction energy (kcal/mol) |
|---|---|---|
| CC/N=C\SC1C=CN1 | 5.9 ± 0.6 | -70.4 ± 0.6 |
| C[C@H](/N=C\S)[C@@H]1C=CN1 | 12.8 ± 0.6 | -74.5 ± 0.6 |
| CCN[C@H](S)[C@@H]1C2=N[C@@H]21 | 19.3 ± 0.6 | -22.8 ± 0.6 |

Reactions of BrOC1=CN1.ClC1(Br)C=CC1

| product | barrier (kcal/mol) | reaction energy (kcal/mol) |
|---|---|---|
| Cl[C@]1(Br)CC[C@H]1[C@@H]1N=C1OBr | 5.1 ± 0.8 | -73.3 ± 0.8 |
| Cl[C@]1(Br)CC[C@H]1[C@]1(OBr)C=N1 | 10.6 ± 0.8 | -70.2 ± 0.8 |

Reactions of COC/N=C/Cl.F[SiH]1CC1

| product | barrier (kcal/mol) | reaction energy (kcal/mol) |
|---|---|---|
| C#[N+][CH-]Cl.CC[SiH](F)OC | 31.2 ± 0.7 | -7.8 ± 0.7 |
| COCN(CCl)[Si]1(F)CC1 | 42.5 ± 0.7 | -41.9 ± 0.7 |
| CCC[SiH](F)OC/N=C/Cl | 55.6 ± 0.7 | -83.5 ± 0.7 |